Calculated relative energies of isomers, eV (gas phase, no zero-point energy; best shapes found; machine-learned potential, ±0.02 eV)

CC(C)=N[SiH](F)CF < CC(C)=[NH+][Si-](F)CF < CC(C)N/[Si](F)=C/F
0.00, 1.30, 1.65